Computed reactions and their energies (gas phase, electronic energies; products apart; machine-learned potential, ±3 kJ/mol)

reaction, reaction energy (kJ/mol)
C=C(C)C(NCC)OC >> C=O.CCNC=C(C)C  48
C=C(C)C(NCC)OC >> C=C(C)/C=N\CC.CO  73
C=C(C)C(NCC)OC >> CCN1C[C@@H](C)[C@@H]1OC  28
C=C(C)C(NCC)OC >> C.C=NC(OC)C(=C)C  78
C=C(C)C(NCC)OC >> C.C=C(C)C(=O)NCC  -87
C=C(C)C(NCC)OC >> CCNC1OCC1(C)C  -18